Lowest calculated barriers found (gas phase, electronic energies; relative to separate molecules; products apart, ions in contact; closed-shell steps only; machine-learned potential)

reaction, barrier, reaction energy (eV)
C[C@H]1CCN2C[Si@@H]2O1>>[CH2-][N+]1=[SiH]OC(C)CC1  1.84 ± 0.09  0.54 ± 0.02
C[C@H]1CCN2C[Si@@H]2O1>>C[C@H]1CC=N[Si@H](C)O1  2.10 ± 0.09  -1.68 ± 0.03
C[C@H]1CCN2C[Si@@H]2O1>>[CH]N1CCC(C)O[SiH2]1  2.25 ± 0.03  0.73 ± 0.03
C[C@H]1CCN2C[Si@@H]2O1>>C=CCCN1C[SiH]1O  2.67 ± 0.02  0.26 ± 0.02
C[C@H]1CCN2C[Si@@H]2O1>>C/C=C/CN1C[SiH]1O  3.02 ± 0.02  0.20 ± 0.02
C[C@H]1CCN2C[Si@@H]2O1>>CC(=O)CCN1C[SiH2]1  3.03 ± 0.02  1.36 ± 0.02
C[C@H]1CCN2C[Si@@H]2O1>>C/C=C\CN1C[SiH]1O  3.09 ± 0.02  0.28 ± 0.02
CCOC(N)C(C)C>>CC(C)C=N.CCO  2.47 ± 0.02  0.74 ± 0.02
CCOC(N)C(C)C>>C=C.CC(C)C(N)O  3.17 ± 0.02  0.79 ± 0.02
CCOC(N)C(C)C>>CCOC=C(C)C.N  3.50 ± 0.02  0.76 ± 0.02
CCOC(N)C(C)C>>CCC.CCOC=N  4.34 ± 0.02  0.51 ± 0.02
C[C@H]1O[C@@H]2O[C@H]1OC2=C=O>>C[C@@H]1[C]O[C@H](C(O)=C=O)O1  2.79 ± 0.02  1.70 ± 0.02
C[C@H]1O[C@@H]2O[C@H]1OC2=C=O>>C=C[C@@H]1OC(=C=O)[C@H](O)O1  2.89 ± 0.02  0.16 ± 0.02
C[C@H]1O[C@@H]2O[C@H]1OC2=C=O>>O=C[C@@]12C[C@H]3O[C@@H]1O[C@H]3O2  3.41 ± 0.09  -0.43 ± 0.02
CN1COC(=O)C1ON=S>>C/N=C/C(=O)OCSN=O  2.95 ± 0.03  -0.09 ± 0.03
CN1COC(=O)C1ON=S>>CN(C=O)C(C=O)ON=S  3.42 ± 0.03  0.12 ± 0.03
C[C@H]1SN(C)C=C(Cl)[C@]1(C)N>>C/N=C/C(Cl)=C(/C)N.CC=S  1.51 ± 0.03  0.70 ± 0.04
C[C@H]1SN(C)C=C(Cl)[C@]1(C)N>>C=C1C(Cl)=CN(C)SC1C.N  3.27 ± 0.03  0.60 ± 0.03
CC1=C=CCC(N)C1=O>>C=CC1=C(C)C(=O)C1N  1.53 ± 0.09  -0.90 ± 0.03
CC1=C=CCC(N)C1=O>>C[C@]12[C-]=CC[C@H]([NH2+]1)C2=O  1.86 ± 0.03  1.80 ± 0.03
CC1=C=CCC(N)C1=O>>CC(=C=O)/C=C/CC=N  2.53 ± 0.09  -0.74 ± 0.03
C/C(=C\CF)C(C)C>>C=CC(=C)C(C)C.F  2.49 ± 0.03  0.41 ± 0.02
C/C(=C\CF)C(C)C>>C=CC(C)(F)C(C)C  2.57 ± 0.02  -0.19 ± 0.02
C/C(=C\CF)C(C)C>>C=C=C(C)C(C)C.F  3.19 ± 0.03  0.92 ± 0.02
CC(Cl)=C=O.C[C@@H]1N[C@@H](N)N1>>C/C(=C(/[O-])Cl)[NH+]1C(C)NC1N  1.39 ± 0.03  -0.76 ± 0.03
CSC1=C(CO)[C@H](Cl)[C@@H]1C>>C/C=C(SC)\C(=C\Cl)CO  1.47 ± 0.03  -0.12 ± 0.03
N[C@H]1C=CC[C@@H]2NCN[C@H]12>>C=N[C@H]1CC=C[C@H](N)[C@H]1N  2.72 ± 0.03  0.26 ± 0.03
N[C@H]1C=CC[C@@H]2NCN[C@H]12>>C=N[C@@H]1[C@@H](N)C=CC[C@@H]1N  2.87 ± 0.03  0.24 ± 0.03
N[C@H]1C=CC[C@@H]2NCN[C@H]12>>NC1/C=C\C/C=N/CNC1  4.74 ± 0.03  0.88 ± 0.03
C=C(S)CC.FOC1CO1>>CCC(=[SH+])CF.[O-]C1CO1  0.56 ± 0.03  -0.76 ± 0.09
C=C=NC(=[OH+])O[BH2-]COC#CBr>>C=C/N=C(/O)OBCOC#CBr  0.27 ± 0.04  -1.61 ± 0.04